Calculated reaction energies (gas phase, no zero-point energy; products apart; ±0.02 eV)

product, reaction energy (eV)

CNC(=O)C(N)CO
C=O.CN/C(O)=C\N	+2.18  (loss of formaldehyde)
CN[C@@]1(O)OC[C@H]1N	+1.31
C/N=C(/O)C(N)CO	+0.77  ([1,3] hydrogen shift)
CN[C@@]1(O)OC[C@@H]1N	+1.30
CN[C@@]1(O)N[C@@H]1CO	+1.61
CN/C(O)=C(\N)CO	+1.16
CN=C=O.NCCO	+1.00
C=O.CNC(=O)CN	+1.04  (loss of formaldehyde)